Computed reactions and their energies (electronic energies, gas phase; ±0.02 eV)

**Nc1cc(=O)so1**

| product | reaction energy (eV) | kind |
|---|---|---|
| NC(=O)/C=C1/OS1 | 1.44 | [1,5] shift of a group |
| N=C=CC(=O)SO | 1.14 |  |
| N=C1CC(=O)SO1 | 0.32 | [1,3] hydrogen shift |
| NC1=C=C(O)SO1 | 1.89 | [1,3] hydrogen shift |